Calculated reaction energies (gas phase, no zero-point energy; reactants and products apart; closed-shell steps only)

Reactant: C#CC#CCN.CC1=CC1(O)F
Product: CC1=CC1(F)OC=C=C=CCN
Reaction energy: -17.4 ± 0.8 kcal/mol

Reactant: C#CC#CCN.CC1=CC1(O)F
Product: C=C=C=C(CN)OC1(F)C=C1C
Reaction energy: -21.2 ± 0.8 kcal/mol


Reactant: CC#COCOC
Product: COCC(C)=C=O
Reaction energy: -34.2 ± 0.3 kcal/mol

Reactant: CC#COCOC
Product: C#CC.COC=O
Reaction energy: -19.8 ± 0.3 kcal/mol

Reactant: CC#COCOC
Product: C=O.CC(C)=C=O
Reaction energy: -24.7 ± 0.3 kcal/mol

Reactant: CC#COCOC
Product: C=O.CC#COC
Reaction energy: +14.9 ± 0.3 kcal/mol


Reactant: CBO[C@@H]([SiH3])[Si@H](C)CO
Product: CBO[C@H]1[SiH2]OC[Si@H]1C.[H][H]
Reaction energy: -9.4 ± 0.6 kcal/mol

Reactant: CBO[C@@H]([SiH3])[Si@H](C)CO
Product: C[BH-]1C[OH+][SiH](C)C([SiH3])O1
Reaction energy: +21.2 ± 0.6 kcal/mol

Reactant: CBO[C@@H]([SiH3])[Si@H](C)CO
Product: CBOC[SiH](C)CO[SiH3]
Reaction energy: -22.3 ± 0.6 kcal/mol

Reactant: CBO[C@@H]([SiH3])[Si@H](C)CO
Product: CBOC([SiH2]O)[SiH](C)C
Reaction energy: -49.5 ± 0.6 kcal/mol

Reactant: CBO[C@@H]([SiH3])[Si@H](C)CO
Product: C=[Si](C)C([SiH3])OBC.O
Reaction energy: +25.9 ± 0.6 kcal/mol

Reactant: CBO[C@@H]([SiH3])[Si@H](C)CO
Product: C/[Si](=C\[SiH3])CO.CBO
Reaction energy: +19.6 ± 0.6 kcal/mol

Reactant: CBO[C@@H]([SiH3])[Si@H](C)CO
Product: C=[SiH]C([SiH3])OBC.CO
Reaction energy: +51.6 ± 0.6 kcal/mol


Reactant: C=C=C(C)/C(C)=C(/C)NS
Product: C=C/C(C)=C(C)\C(C)=N\S
Reaction energy: -19.7 ± 0.7 kcal/mol


Reactant: B/C(Cl)=C1/CN1.CCNC(C)N
Product: CCN.[NH2+]=CC[BH2-]/C(Cl)=C1/CN1
Reaction energy: +5.3 ± 0.8 kcal/mol


Reactant: C#CC(CCC)NC
Product: C=C=CCCC.C=N
Reaction energy: +15.4 ± 0.6 kcal/mol

Reactant: C#CC(CCC)NC
Product: C#C.CCC/C=N\C
Reaction energy: +22.6 ± 0.6 kcal/mol

Reactant: C#CC(CCC)NC
Product: CNC1=CCC(C)C1
Reaction energy: -36.9 ± 0.6 kcal/mol

Reactant: C#CC(CCC)NC
Product: C=C1CCCC1NC
Reaction energy: -28.4 ± 0.6 kcal/mol

Reactant: C#CC(CCC)NC
Product: C=C1C(CCC)N1C
Reaction energy: +2.8 ± 0.6 kcal/mol